Calculated barriers (gas phase, no zero-point energy)

Reactions of CC1=C(C)C([SiH3])(C=N)C1(N)N
→ CC(=C(N)N)/C(C)=C(\[SiH3])C=N: barrier 65 ± 3 kJ/mol
→ CC1=C(C)C([SiH3])(C=N)C1=N.N: barrier 238 ± 3 kJ/mol

Reactions of CCNSC(C)=C=O
→ CC(=S)C=O.CC=N: barrier 200 ± 2 kJ/mol
→ CC/N=[S+]/C(C)=C/[O-]: barrier 219 ± 3 kJ/mol
→ CC#CO.CCN=S: barrier 247 ± 2 kJ/mol

Reactions of CN(/C=C1/NO1)CO
→ C/[N+](=C\C(=N)[O-])CO: barrier 41 ± 9 kJ/mol
→ C/[N+](=C/C(=N)[O-])CO: barrier 42 ± 9 kJ/mol
→ C/N=C/C1NO1.C=O: barrier 152 ± 2 kJ/mol
→ C/N=C\C1NO1.C=O: barrier 206 ± 3 kJ/mol
→ CN(CO)[C@@H]1[C@@H]2ON21: barrier 287 ± 3 kJ/mol

Reactions of CC(=O)C(Cl)=C=C=C=O
→ Cc1oc(=O)c#cc1Cl: barrier 94 ± 3 kJ/mol
→ O=C=C=C/C(Cl)=C1\CO1: barrier 247 ± 9 kJ/mol
→ C=C=O.O=C=CC#CCl: barrier 273 ± 3 kJ/mol
→ C=C(O)C(Cl)=C=C=C=O: barrier 287 ± 3 kJ/mol